Lowest calculated barriers found (electronic energies, gas phase; products apart; closed-shell steps only; ±0.7 kcal/mol)

Reactant: CCSC(C)(N)SCC[SiH3]
Product: C=C[SiH3].CCSC(C)(N)S
Reaction energy: 23 kcal/mol
Barrier: 69 kcal/mol

Reactant: CCSC(C)(N)SCC[SiH3]
Product: C=C(N)SCC[SiH3].CCS
Reaction energy: 20 kcal/mol
Barrier: 75 kcal/mol

Reactant: CCSC(C)(N)SCC[SiH3]
Product: C=C.CC(N)(S)SCC[SiH3]
Reaction energy: 25 kcal/mol
Barrier: 76 kcal/mol